Addition: 10 computed examples (gas phase, no zero-point energy; relative to separate molecules; closed-shell steps only; machine-learned potential, ±0.8 kcal/mol)

(reaction energy; kcal/mol)
CC1(OP)CS1.N#COC(=S)Cl | CC1(OP/N=C\OC(=S)Cl)CS1 | -34.7
N=C1NOCS1.N=CCN=N | N=C/C=N/NNC1NOCS1 | 2.2
CC1=C(CO)N1.CC1C=NC=N1 | CC1=N[C@@]1(CO)[C@H]1N=C[C@H](C)N1 | -50.0
C/C(S)=C(\N)Cl.C=C(Cl)C(C)Br | C/C(SC[C@@H](Cl)[C@@H](C)Br)=C(\N)Cl | -25.6
COC1CC1=O.CPC(O)(F)Cl | CO[C@@H]1C[C@@H]1OP(C)[C@@](O)(F)Cl | -43.1
BrCC1=CCC1.C=C1CC1Cl | C[C@@]1([C@]2(CBr)C=CC2)C[C@@H]1Cl | -35.8
C=Cc1nosc1=O.PC1C=CC1 | C[C@@H](c1nosc1=O)[C@H]1C=C(P)C1 | -28.4
C=C(C)N(C)P1NS1.N=C=CC1C=C1 | C=C(CC(C=N)C1C=C1)N(C)P1NS1 | -26.3
CC/N=C(/C)S.N[SiH2]NCO | CCN(OCN[SiH2]N)C(C)S | 23.2
BC(O)C#C.PSC1=NCC1 | B[C@@H](O)/C=C/[C@]1(SP)CC=N1 | -38.2